Isomers, calculated energies in kcal/mol (electronic energies, gas phase; best shapes found)

| isomer | energy |
|---|---|
| CNC(=O)CC=O | 0.0 |
| CNCC(=O)C=O | 26.5 ± 0.5 |
| C=C(C=O)ONC | 65.8 ± 0.5 |
| CNOC1CC1=O | 93.1 ± 0.5 |
| C[NH2+]OC1=C([O-])C1 | 147.7 ± 0.5 |

| isomer | energy |
|---|---|
| C[C@H]1SN[C@@H](C)S1 | 0.0 |
| C[C@H]1S[C@H]1CSN | 12.2 ± 0.5 |
| CC(CC=S)SN | 15.1 ± 0.5 |
| C=CSC(C)SN | 17.8 ± 0.5 |

| isomer | energy |
|---|---|
| C[C@H](Cl)[C@H](N)OSON=N | 0.0 |
| C[C@H](Cl)[C@H](N)O/N=N/OS | 25.6 ± 0.7 |
| C[C@H](Cl)[C@H](N)ONN1OS1 | 57.5 ± 0.7 |

| isomer | energy |
|---|---|
| N=CC(=O)C(O)Br | 0.0 |
| O=C1CNOC1Br | 29.4 ± 0.5 |
| OC1=C(Br)ONC1 | 47.3 ± 0.5 |

| isomer | energy |
|---|---|
| COC(/C=C/N=N)SSC | 0.0 |
| COC(C=C=NN)SSC | 9.8 ± 0.7 |
| COC(CC#[N+][NH-])SSC | 20.4 ± 0.7 |

| isomer | energy |
|---|---|
| C[SiH2]N(C)C(C)=O | 0.0 |
| C=C(O)N(C)[SiH2]C | 22.9 ± 0.5 |
| C=C([O-])[NH+](C)[SiH2]C | 46.0 ± 0.5 |

| isomer | energy |
|---|---|
| CC[C@@]1(C)CC[C@](C)(O)N1 | 0.0 |
| C=C[C@](C)(O)N[C@@H](C)CC | 22.2 ± 0.7 |
| CC[C@H](C)N[C@@]1(C)O[C@@H]1C | 29.3 ± 0.7 |

| isomer | energy |
|---|---|
| NC1=NCCC1(O)S | 0.0 |
| N=C1NCCC1(O)S | 4.1 ± 0.6 |
| NC1=[NH+]CCC1([O-])S | 23.7 ± 0.6 |

| isomer | energy |
|---|---|
| O=NC1=CCCCC1=S | 0.0 |
| O=NC(=C=S)C1CCC1 | 26.1 ± 0.7 |
| O=NCCCC=C=C=S | 36.6 ± 0.7 |
| O=[N+]=C1[C@@H]2C[C@@H](C2)[C@H]1[S-] | 45.3 ± 2.1 |
| O[N-]C(C#[S+])=C1CCC1 | 59.1 ± 0.7 |

| isomer | energy |
|---|---|
| O=C1NC(Cl)C=C1O | 0.0 |
| O=C1C(O)=CNC1Cl | 19.5 ± 0.6 |
| N=C(Cl)/C=C(/O)C=O | 24.7 ± 0.6 |
| O=C1N[C@H]2[C@H](Cl)[C@@]12O | 48.3 ± 0.6 |
| O=C=C(O)C/N=C/Cl | 53.4 ± 0.6 |
| O=C=C(O)[C@H]1N[C@@H]1Cl | 63.9 ± 0.6 |